Calculated reactions, lowest barriers found (gas phase, no zero-point energy; products apart; closed-shell steps only)

Start: OCCc1cc(-c2ccc(Cl)cc2)no1

| product | barrier (kcal/mol) | reaction energy (kcal/mol) |
|---|---|---|
| C=O.Cc1cc(-c2ccc(Cl)cc2)no1 | 94.3 ± 1.1 | 18.4 ± 1.1 |

Start: CC(=O)Nc1cc([Si](C)(C)C)on1

| product | barrier (kcal/mol) | reaction energy (kcal/mol) |
|---|---|---|
| C/C(O)=N\c1cc([Si](C)(C)C)on1 | 47.0 ± 0.9 | 11.1 ± 0.9 |
| CC(=O)/N=c1\cc([Si](C)(C)C)o[nH]1 | 62.7 ± 0.9 | 21.8 ± 0.9 |
| C=C(O)Nc1cc([Si](C)(C)C)on1 | 68.4 ± 0.9 | 25.9 ± 0.9 |
| CC(=O)NC#N.C[Si](C)(C)C=C=O | 74.1 ± 0.9 | 4.8 ± 0.9 |
| C.C[Si](C)(C)c1cc(N=C=O)no1 | 86.8 ± 0.9 | 17.8 ± 0.9 |

Start: CS(=O)c1cc(C#N)on1

| product | barrier (kcal/mol) | reaction energy (kcal/mol) |
|---|---|---|
| [CH2-][S+](O)c1cc(C#N)on1 | 52.6 ± 0.7 | 29.6 ± 0.7 |

Start: Sc1ccno1

| product | barrier (kcal/mol) | reaction energy (kcal/mol) |
|---|---|---|
| N=C=CC(=O)S | 53.7 ± 0.4 | -11.6 ± 0.4 |
| S=C1CC=NO1 | 59.3 ± 0.5 | 6.1 ± 0.4 |

Start: CS(=O)c1cc(S(C)(=O)=O)on1

| product | barrier (kcal/mol) | reaction energy (kcal/mol) |
|---|---|---|
| [CH2-][S+](O)c1cc(S(C)(=O)=O)on1 | 52.7 ± 0.8 | 30.4 ± 0.8 |
| C=S(=O)(O)c1cc(S(C)=O)no1 | 64.8 ± 0.8 | 45.9 ± 0.8 |
| [CH2-][S+]1OC2C1=NOC2S(C)(=O)=O | 129.8 ± 0.9 | 55.3 ± 0.9 |

Start: CC(=O)c1cc(C2CCC2)on1

| product | barrier (kcal/mol) | reaction energy (kcal/mol) |
|---|---|---|
| C=C(O)c1cc(C2CCC2)on1 | 70.4 ± 0.8 | 9.3 ± 0.8 |
| CC(=O)/C(C=C=C1CCC1)=N/O | 95.2 ± 0.8 | 45.6 ± 0.9 |